Easiest reactions found, calculated (gas phase, no zero-point energy; products apart; machine-learned potential, ±3 kJ/mol)

**C=C=C1C(N)OCN1CN**
1. C=CC1=NCOC1N.C=N; Ea = 157 kJ/mol   reaction energy -13 kJ/mol
2. C=C=C(C=N)N(CN)CO; Ea = 196 kJ/mol   reaction energy 21 kJ/mol
3. C=C=C1NCOC1N.C=N; Ea = 262 kJ/mol   reaction energy 99 kJ/mol
4. NCN1COC2NCC=C21; Ea = 327 kJ/mol   reaction energy -68 kJ/mol
5. C=C=CN(CN)COC=N; Ea = 351 kJ/mol   reaction energy 29 kJ/mol